Calculated reactions, lowest barriers found (gas phase, no zero-point energy; relative to separate molecules; products in contact; closed-shell steps only; machine-learned potential, ±0.6 kcal/mol)

From COCO/C=C/C=[S+]/C
* C=[O+]CO/C=C/CSC, Ea = 70.1 kcal/mol   ΔE = 32.5 kcal/mol
* C=O.C[S+](C)/C=C\C=O, Ea = 81.5 kcal/mol   ΔE = 17.6 kcal/mol
* C.C/[S+]=C/C=C/OC=O, Ea = 85.2 kcal/mol   ΔE = -2.7 kcal/mol
* C.COCOC1=[S+]C=C1, Ea = 91.5 kcal/mol   ΔE = 37.2 kcal/mol

From CN(C)C(c1ccccc1)[N+](=O)[O-]
* CN(C)C(ON=O)c1ccccc1, Ea = 27.8 kcal/mol   ΔE = -0.9 kcal/mol
* CN1CON(O)C1c1ccccc1, Ea = 51.6 kcal/mol   ΔE = 7.3 kcal/mol
* CN(C)/C(c1ccccc1)=[N+](\[O-])O, Ea = 68.7 kcal/mol   ΔE = 12.5 kcal/mol

From CS.N#C/C=C/CCO
* CSC(C#N)CCCO, Ea = 46.6 kcal/mol   ΔE = -20.3 kcal/mol
* CSC(CC#N)CCO, Ea = 47.5 kcal/mol   ΔE = -22.2 kcal/mol
* CSC(=N)/C=C/CCO, Ea = 51.8 kcal/mol   ΔE = -10.0 kcal/mol
* N=C=CC(CS)CCO, Ea = 81.1 kcal/mol   ΔE = 4.2 kcal/mol